Computed activation energies (gas phase, electronic energies; relative to separate molecules; closed-shell steps only)

product, barrier (kcal/mol)

From C=C(PCC)C(C)Cl
C=C.CC(=P)C(C)Cl	47 ± 1
CCP1C[C@H]1[C@@H](C)Cl	53 ± 2
C=CC(=C)PCC.Cl	54 ± 1
CCP1C[C@H]1[C@H](C)Cl	55 ± 1
CC/P=C(/C)C(C)Cl	58 ± 1
CC[C@]1([C@H](C)Cl)CP1	76 ± 2
C.C=PC(=C)C(C)Cl	92 ± 2
C[C@H](Cl)[C@@H]1CCCP1	98 ± 1

From CCN(CCl)N1CC1N
CCN(CCl)NCC=N	41 ± 1
CCN(CCl)/N=C/CN	50 ± 1

From CCC(N)C/C(C)=C(\C)O
C.CCC(N)CC(C)=C=O	93 ± 1
C/C(O)=C(/C)CC=N.CC	104 ± 1

From C=C(CC(O)(F)F)[SiH2]C
C=C(CC(=O)F)[SiH2]C.F	44 ± 1
C=C(C)[SiH2]C.O=C(F)F	47 ± 1
C=CCC(F)(F)O[SiH2]C	62 ± 1
C=C(/C=C(/O)F)[SiH2]C.F	65 ± 1
C=C(C[C@H](O)F)[Si@H](C)F	70 ± 1
C[SiH2]C1COC(F)(F)C1	71 ± 1
C=C(C=C(F)F)[SiH2]C.O	84 ± 1

From CC[C@H]1C(=O)[C@@H]1S
CC/C=C(/O)C=S	14 ± 1
CC/C=C/S.[C-]#[O+]	29 ± 1

From CC1N=C1Br.SCC1SS1
C[C@H]1N[C@]1(Br)SCC1SS1	38 ± 1

From C=C(C)[C@H](CO)[C@@H](C)Cl
C=O.CC(C)=CC(C)Cl	48 ± 1
C[C@@H](Cl)[C@H]1COC[C@@H]1C	78 ± 1
C=C(C)CC(C)Cl.C=O	92 ± 1

From CN/C=C(/C)C(=O)CF
C/N=C/C(C)=C(\O)CF	9 ± 1
C/N=C/C(C)C(=O)CF	64 ± 1
C/N=C/C(C)=C=O.CF	69 ± 1
C/N=C/C(C)/C(O)=C/F	72 ± 1
CO/C(CF)=C(/C)C=N	81 ± 1

From C/N=C(\Br)N(SC)C(C)=O
C=S.CN/C(Br)=N/C(C)=O	40 ± 1
C=C=O.CN/C(Br)=N/SC	41 ± 1
C/N=C(Br)/N=C(\C)OSC	43 ± 1
C/N=C(Br)/N=C(\C)O.C=S	45 ± 1
C/N=C(\Br)NC(C)=O.C=S	71 ± 1

From C[C@H](Cl)[C@@H]1C[C@](C)(O)CO1
C[C@H]1OC[C@@](C)(O)C[C@H]1Cl	60 ± 1
C=C[C@@H]1C[C@](C)(O)CO1.Cl	60 ± 1
C/C=C1\CC(C)(O)CO1.Cl	62 ± 1
CC1=C[C@@H]([C@H](C)Cl)OC1.O	70 ± 1
C/C(Cl)=C\CC(C)(O)CO	74 ± 1
C[C@@]1(O)CO[C@H](CCCl)C1	76 ± 1
C[C@H](Cl)/C=C/[C@](C)(O)CO	88 ± 1

From NC1=C=NCON1
C=O.N#CC(=N)N	6 ± 1

From BC(C)(CC)N(NC)C(C)=O
CCC1[BH-](C)OC(C)=[N+]1NC	43 ± 1
BC(C)(CC)/N=C(\C)O.C=N	61 ± 1